Calculated reaction path (gas phase, no zero-point energy; ±0.6 kcal/mol)

C=C1NC2(O)CCN12 → C=C1[N-]CCC(O)=[NH+]1 (ring opening)

Reactant (Å):
C 0.40 0.66 2.33
C -0.06 0.02 1.26
N -1.33 -0.08 0.65
C -0.68 -0.61 -0.54
O -1.30 -1.66 -1.15
C 0.03 0.34 -1.52
C 1.33 0.08 -0.72
N 0.60 -0.79 0.27
H -0.27 1.27 2.93
H 1.43 0.56 2.62
H -1.95 0.71 0.60
H -1.67 -2.21 -0.45
H -0.34 1.36 -1.51
H 0.04 -0.04 -2.54
H 2.07 -0.50 -1.25
H 1.78 0.95 -0.26

Transition state (Å), 26.8 kcal/mol above it:
C 0.51 0.10 2.55
C 0.29 -0.11 1.25
N -0.96 0.04 0.63
C -0.86 -0.42 -0.66
O -2.00 -0.91 -1.18
C 0.10 0.11 -1.67
C 1.32 0.35 -0.80
N 1.17 -0.61 0.31
H -0.27 0.49 3.20
H 1.48 -0.12 2.96
H -1.75 0.58 0.95
H -2.55 -1.24 -0.47
H -0.32 0.96 -2.22
H 0.31 -0.69 -2.39
H 2.25 0.15 -1.33
H 1.35 1.38 -0.43

Product (Å), at 5.2 kcal/mol:
C 0.46 -0.40 2.56
C 0.56 -0.20 1.21
N -0.81 -0.09 0.61
C -1.01 -0.02 -0.66
O -2.22 0.15 -1.19
C 0.13 -0.09 -1.60
C 1.36 0.49 -0.87
N 1.59 -0.12 0.40
H -0.50 -0.61 3.02
H 1.35 -0.46 3.16
H -1.57 -0.00 1.27
H -2.90 0.18 -0.51
H -0.14 0.45 -2.51
H 0.31 -1.13 -1.84
H 2.23 0.33 -1.51
H 1.22 1.58 -0.80

Bond lengths, start to saddle to product (Å; atoms in order): C4–N8 1.52, 2.26, 2.81